Calculated start, saddle point and product (gas phase, no zero-point energy; from a machine-learned potential, ±0.8 kcal/mol)

CCN/C=C(\C(=O)O)C1CC1 → CC/N=C/C(=C(O)O)C1CC1 ([1,5] hydrogen shift)

Start (Å)
C 1.139 3.106 -1.216
C -0.019 2.824 -0.272
N -0.586 1.507 -0.453
C -0.268 0.462 0.325
C -0.650 -0.840 0.161
C -1.491 -1.178 -0.964
O -1.884 -0.402 -1.828
O -1.849 -2.482 -1.008
C -0.259 -1.884 1.145
C 0.754 -2.930 0.773
C 1.111 -1.861 1.769
H 0.818 3.026 -2.254
H 1.946 2.393 -1.055
H 1.527 4.112 -1.054
H -0.807 3.565 -0.414
H 0.309 2.902 0.765
H -1.134 1.286 -1.276
H 0.352 0.706 1.182
H -2.401 -2.564 -1.795
H -1.052 -2.240 1.790
H 0.595 -3.933 1.136
H 1.191 -2.858 -0.211
H 1.800 -1.096 1.444
H 1.198 -2.139 2.809

Saddle point (Å), 15 kcal/mol above the start
C 1.027 3.168 -1.258
C -0.064 2.810 -0.261
N -0.525 1.452 -0.466
C -0.226 0.531 0.395
C -0.599 -0.831 0.221
C -1.316 -1.122 -0.918
O -1.641 -0.238 -1.813
O -1.731 -2.371 -1.163
C -0.253 -1.870 1.223
C 0.671 -2.994 0.843
C 1.150 -1.917 1.773
H 0.667 3.041 -2.278
H 1.894 2.522 -1.121
H 1.342 4.202 -1.130
H -0.911 3.485 -0.384
H 0.307 2.927 0.762
H -1.223 0.705 -1.430
H 0.339 0.790 1.293
H -2.204 -2.341 -2.002
H -1.031 -2.139 1.927
H 0.473 -3.972 1.255
H 1.052 -2.989 -0.166
H 1.861 -1.204 1.382
H 1.277 -2.162 2.816

Product (Å), 14 kcal/mol from the start
C 0.938 3.303 -1.232
C -0.065 2.817 -0.200
N -0.477 1.457 -0.480
C -0.209 0.531 0.380
C -0.558 -0.848 0.185
C -1.215 -1.168 -0.970
O -1.520 -0.305 -1.911
O -1.604 -2.422 -1.227
C -0.254 -1.862 1.225
C 0.608 -3.046 0.888
C 1.152 -1.956 1.764
H 0.518 3.231 -2.234
H 1.844 2.698 -1.200
H 1.209 4.341 -1.044
H -0.952 3.453 -0.226
H 0.360 2.887 0.807
H -1.176 0.609 -1.566
H 0.309 0.780 1.309
H -2.043 -2.405 -2.086
H -1.035 -2.057 1.950
H 0.363 -3.992 1.345
H 0.975 -3.106 -0.124
H 1.891 -1.296 1.334
H 1.279 -2.160 2.816

Changing bonds at start, saddle and product (Å; atoms numbered as listed): N3–H17 1.01, 1.41, 1.54; O7–H17 1.93, 1.10, 1.04